Loss of ketene: 6 computed examples (electronic energies, gas phase; products apart, ions in contact; closed-shell steps only; ±2 kJ/mol)

(barrier, reaction energy; kJ/mol)
CC(=O)[C@]1(C=O)C=C[C@H]1C>>C=C=O.CC1CC=C1C=O  294  100
CCCSC=C=O>>C=C=O.CCC=S  293  86
C[Si](C)(Cl)CC=O>>C=C=O.C[SiH](C)Cl  250  138
COP(=O)([O-])OCC=O>>C=C=O.COP(=O)([O-])O  262  22
C=C(O)OC#CBr>>C=C=O.O=C=CBr  117  -100
CCSC(C)(C#N)C(C)=O>>C=C=O.CCSC(C)=C=N  300  210